Reactions found by calculation (electronic energies, gas phase; products apart; machine-learned potential)

reactant: CCSC(=[S:1])[CH2:2][S:3]C=[S:4]
product: CCSC([S:1][S:4]C=[S:3])=[CH2:2]
bonds: broken C2-S3; formed S1-S4
barrier: 100 ± 3 kJ/mol
reaction energy: 34 ± 3 kJ/mol

reactant: CCSC(=[S:1])[CH2:2][S:3][CH:4]=S
product: CCSC([SH:1])=[CH2:2].S=[C:4]=[S:3]
bonds: broken C2-S3, C4-H5; formed S1-H5
barrier: 169 ± 3 kJ/mol
reaction energy: 21 ± 3 kJ/mol

reactant: S=CSCC([S:3][CH2:2][CH3:1])=[S:4]
product: S=CSCC(=[S:3])[SH:4].[CH2:1]=[CH2:2]
bonds: broken C1-H5, C2-S3; formed S4-H5
barrier: 210 ± 3 kJ/mol
reaction energy: 137 ± 3 kJ/mol

reactant: CCSC(=[S:1])[CH2:2]S[CH:3]=[S:4]
product: CCSC1=[CH:2]S[CH2:3][S:4][S:1]1
bonds: broken C2-H5; formed S1-S4, C3-H5
barrier: 249 ± 3 kJ/mol
reaction energy: -33 ± 3 kJ/mol

reactant: S=CSC[C:2](SC[CH3:1])=[S:3]
product: S=CSC[C:2]1([SH:3])SC[CH2:1]1
bonds: broken C1-H4; formed C1-C2, S3-H4
barrier: 340 ± 3 kJ/mol
reaction energy: 32 ± 3 kJ/mol

---

reactant: O/C=C(\Cl)[CH:1]1[CH2:2][CH2:3][O:4]1
product: O/C=C(\Cl)[CH:1]=[CH2:2].[CH2:3]=[O:4]
bonds: broken C1-O4, C2-C3
barrier: 226 ± 9 kJ/mol
reaction energy: 35 ± 2 kJ/mol

reactant: O/C=C(\Cl)[CH:1]1[CH2:2][CH2:3][O:4]1
product: O/C=C(\Cl)[CH:1]=[O:4].[CH2:2]=[CH2:3]
bonds: broken C1-C2, C3-O4
barrier: 254 ± 2 kJ/mol
reaction energy: 17 ± 2 kJ/mol

reactant: Cl/C(=C\[OH:1])[CH:2]1CC[O:3]1
product: Cl/C(C=[O:1])=[CH:2]\CC[OH:3]
bonds: broken O1-H4, C2-O3; formed O3-H4
barrier: 259 ± 2 kJ/mol
reaction energy: -66 ± 2 kJ/mol

reactant: O/[CH:1]=C(\Cl)[CH:2]1OC[CH2:3]1
product: O[CH:1]1C(Cl)=[CH:2]OC[CH2:3]1
bonds: broken C2-C3; formed C1-C3
barrier: 289 ± 9 kJ/mol
reaction energy: -78 ± 2 kJ/mol

reactant: O/C=[C:1](\[Cl:2])[CH:3]1CC[O:4]1
product: O/C=[C:1]1\[CH:3]([Cl:2])CC[O:4]1
bonds: broken C1-Cl2, C3-O4; formed C1-O4, Cl2-C3
barrier: 323 ± 2 kJ/mol
reaction energy: -64 ± 2 kJ/mol